Computed reactions and their energies (gas phase, no zero-point energy; reactants and products apart; closed-shell steps only)

Reactions of ON=C=S

| product | reaction energy (kcal/mol) |
|---|---|
| OC1=NS1 | -8.2 ± 0.3 |
| S=C1NO1 | 13.2 ± 0.3 |
| O=NC=S | 20.6 ± 2.0 |

---

Reactions of CN(C)C(C)(O)SS

| product | reaction energy (kcal/mol) |
|---|---|
| CC(=O)N(C)C.SS | -2.5 ± 0.6 |
| C=C(O)SS.CNC | 23.8 ± 0.6 |

---

Reactions of CCOC(C)C(C)(C)CC

| product | reaction energy (kcal/mol) |
|---|---|
| C=C.CCC(C)(C)C(C)O | 18.4 ± 0.4 |

---

Reactions of OC(=S)C1CCN1O

| product | reaction energy (kcal/mol) |
|---|---|
| O=NCC/C=C(\O)S | 13.8 ± 0.6 |
| O.OC(=S)C1=NCC1 | -21.3 ± 0.6 |
| CCC(N=O)C(O)=S | 0.6 ± 0.6 |

---

Reactions of CC(=O)N1CC(Cl)=C1C

| product | reaction energy (kcal/mol) |
|---|---|
| C=C(Cl)/C(C)=N/C(C)=O | -9.7 ± 0.6 |
| C=C(Cl)/C(C)=N\C(C)=O | -9.2 ± 0.6 |
| CC(=O)[N+]1=CC(Cl)[C-]1C | 43.7 ± 2.1 |
| C=C(O)N1CC(Cl)=C1C | 22.1 ± 0.6 |
| CC1=NCC(Cl)=C(C)O1 | -14.6 ± 0.6 |
| C=C=C(Cl)CNC(C)=O | 3.3 ± 0.6 |

---

Reactions of BC(=C)CCC.CB1CCOC1

| product | reaction energy (kcal/mol) |
|---|---|
| BC1(CCC)COCCB(C)C1 | -22.2 ± 0.8 |
| B[C@@H](CCC)C[C@@H]1COCB1C | -16.3 ± 0.8 |

---

Reactions of COC1CSN=C1SC1CC1

| product | reaction energy (kcal/mol) |
|---|---|
| C1=C(SC2CC2)NSC1.C=O | 23.2 ± 0.8 |
| C1=CC1.COC1CSNC1=S | 49.8 ± 0.8 |
| C=CCSC1=NSCC1OC | -5.3 ± 0.8 |
| CO/C(C)=C(/N=S)SC1CC1 | 36.0 ± 2.1 |

---

Reactions of CC(O)C(=C=O)CCF

| product | reaction energy (kcal/mol) |
|---|---|
| C=CO.OC#CCCF | 54.1 ± 0.6 |
| CC=O.O=C=CCCF | 15.3 ± 0.6 |
| C[C@@H]1OC(=O)[C@@H]1CCF | -17.6 ± 0.6 |
| C=CC(=C=O)C(C)O.F | 9.9 ± 0.6 |
| C=CC(=C=O)CCF.O | 12.7 ± 0.6 |
| O=C[C@@]1(CCF)C[C@@H]1O | 4.0 ± 0.6 |
| CC1OC(O)=C1CCF | 12.0 ± 0.6 |
| C.O=C=C(C=O)CCF | 4.3 ± 0.6 |

---

Reactions of CC[C@@](C)(O)[C@](C)(O)[C@H](C)N

| product | reaction energy (kcal/mol) |
|---|---|
| C.CC[C@@](C)(O)[C@](C)(O)C=N | 18.6 ± 0.8 |

---

Reactions of CC1=CCCC(C(=S)C#N)C1

| product | reaction energy (kcal/mol) |
|---|---|
| C[C@@]12C=CC[C@@H](C1)[C@@]2(S)C#N | 6.5 ± 0.8 |
| C=C1C[C@@H]2CC[C@H]1S[C@H]2C#N | -9.9 ± 0.8 |
| CC1=CCCC=C1.N=C=C=S | 62.5 ± 2.1 |
| C[C@@]12C=CC[C@@H](C1)C(=S)C2=N | -4.5 ± 0.8 |

---

Reactions of C=C=C(C)P(N)#[N+][O-]

| product | reaction energy (kcal/mol) |
|---|---|
| CC#CCO/N=P\N | -5.5 ± 2.1 |
| C#CC1(C)N(O)P1N | 3.8 ± 2.1 |
| CC#CC.N=P#[N+][O-] | 44.7 ± 2.1 |

---

Reactions of CC(C#N)CP.CN1CC1CO

| product | reaction energy (kcal/mol) |
|---|---|
| C[C@@H](CP)C(=N)OC[C@@H]1CN1C | -9.8 ± 0.8 |